Isomers, calculated energies in eV (gas phase, electronic energies; best shapes found; from a machine-learned potential)

C=C(CCOB(O)O)C1CC1  0.00
C=C(C)/C(=C/B(O)O)CCO  0.48 ± 0.03
OB(O)[C@@H]1OCC[C@@H]1C1CC1  0.84 ± 0.03
C=CC/C(=C/B(O)O)CCO  0.88 ± 0.03
OCC/C(=C\B(O)O)C1CC1  0.90 ± 0.03

N=C/C(S)=C(\C=O)CS  0.00
N/C=C(/S)C(=C=O)CS  0.14 ± 0.03
O=C1[NH2+]C=C([S-])C1CS  0.40 ± 0.03
N/C=C(/[S-])C(C#[O+])CS  1.41 ± 0.09